Loss of ethylene: 6 computed examples (electronic energies, gas phase; products apart; closed-shell steps only; machine-learned potential, ±2 kJ/mol)

(reaction energy, barrier; kJ/mol)
C=C=C(CC)B(C)N | C=C.CC#CB(C)N | 88 | 230
C=C(Br)C(C)(N)CC | C/C(N)=C(\C)Br.C=C | 84 | 237
CCC(=C=N)OC | C=C.COC#CN | 188 | 266
CCP1C=C=NSO1 | C1=POS2=NC12.C=C | 138 | 284
C/C=C(\F)C(=S)CC | C=C.CCC(F)=C=S | 179 | 317
CCNC(=O)C(=O)C=S | C=C.NC(=O)C(=O)C=S | 96 | 364